Computed reactions and barriers (gas phase, no zero-point energy; reactants and products apart; from a machine-learned potential)

reactant: CC1N[CH:1]=[C:2]1N.F[C@@]1(Br)C[C@@H]1[OH:3]
product: C[C@@H]1N[CH2:1][C@@:2]1(N)[O:3][C@H]1C[C@@]1(F)Br
bonds: broken O3-H4; formed C1-H4, C2-O3
reaction energy: -24.1 ± 0.8 kcal/mol
barrier: 36.0 ± 0.9 kcal/mol

* * *

reactant: O=[C:1]1C(F)=C2CC[CH:2]21
product: O=[C:1]=C(F)C1=[CH:2]CC1
bonds: broken C1-C2
reaction energy: -9.0 ± 0.6 kcal/mol
barrier: 20.4 ± 0.6 kcal/mol

reactant: O=[C:1]1C(F)=C2[CH2:2][CH2:3][CH:4]21
product: O=[C:1]=C(F)C(=[CH2:2])[CH:4]=[CH2:3]
bonds: broken C1-C4, C2-C3
reaction energy: -16.5 ± 0.6 kcal/mol
barrier: 32.0 ± 2.1 kcal/mol

* * *

reactant: C[Si@]1(Cl)CO[C:2](=[CH2:1])[C@@]1(O)[PH2:3]
product: C[Si@]1(Cl)CO[C@:2]2([CH3:1])[C@@]1(O)[PH:3]2
bonds: broken P3-H4; formed C1-H4, C2-P3
reaction energy: -4.8 ± 0.7 kcal/mol
barrier: 47.7 ± 0.7 kcal/mol

reactant: C=C1OC[Si@](C)(Cl)[C@:1]1([OH:2])[PH2:3]
product: C=C1OC[Si](C)(Cl)[C:1]1=[PH:3].[OH2:2]
bonds: broken C1-O2, P3-H4; formed O2-H4
reaction energy: +3.1 ± 0.7 kcal/mol
barrier: 50.7 ± 0.7 kcal/mol

reactant: C=C1OC[Si@@](C)(Cl)[C@@:1]1([OH:2])[PH2:3]
product: C=C1OC[Si](C)(Cl)[C:1]1=[O:2].[PH3:3]
bonds: broken C1-P3, O2-H4; formed P3-H4
reaction energy: +16.8 ± 0.7 kcal/mol
barrier: 54.4 ± 2.1 kcal/mol

reactant: C[Si@@]1(Cl)[C@](O)(P)C(=[CH2:1])O[CH2:2]1
product: C[Si@@]1(Cl)[C@](O)(P)C([CH3:1])=[O+][CH-:2]1
bonds: broken C2-H3; formed C1-H3
reaction energy: +39.0 ± 0.7 kcal/mol
barrier: 78.9 ± 2.1 kcal/mol

* * *

reactant: C/C(=[CH:1]\C)[C:2](F)(C#N)[S:3][CH3:4]
product: C/C([CH2:1]C)=[C:2](/F)C#N.[S:3]=[CH2:4]
bonds: broken C2-S3, C4-H5; formed C1-H5
reaction energy: +23.3 ± 0.7 kcal/mol
barrier: 43.7 ± 0.7 kcal/mol

reactant: C/C=C(\C)[C:1](F)(C#[N:2])[S:3][CH3:4]
product: C/C=C(\C)[C:1](F)=C=[NH:2].[S:3]=[CH2:4]
bonds: broken C1-S3, C4-H5; formed N2-H5
reaction energy: +55.5 ± 0.7 kcal/mol
barrier: 58.7 ± 0.7 kcal/mol